Computed reactions, easiest found (gas phase, electronic energies; products apart; closed-shell steps only)

product, reaction energy, barrier (kcal/mol)

From NCN/C=C/CNN
C=N.N=CCCNN	18.8 ± 0.6	51.4 ± 0.6
NNC/C=C/[N-]C[NH3+]	47.5 ± 0.6	52.6 ± 0.6  ([1,3] hydrogen shift)
C=N/C=C/CNN.N	15.1 ± 0.6	56.0 ± 0.6  (loss of ammonia)
C=N.N/C=C/CNN	19.7 ± 0.6	63.3 ± 0.6
NCNC1CCNN1	-10.8 ± 0.6	67.7 ± 0.6
N.N=C/C=C/NCN	-16.9 ± 0.6	72.8 ± 0.6  (loss of ammonia)
From CC(=C=C=O)N1C=CCC1=O
CC#CC(=O)C1C=NC(=O)C1	8.9 ± 0.8	48.9 ± 0.8  ([3,3] sigmatropic shift)
C[C@@]1(C=C=O)[C@@H]2C=CC(=O)N21	11.9 ± 0.8	57.5 ± 0.8
CC(=C=C=O)/N=C/C=C\C=O	34.1 ± 0.8	59.8 ± 0.8
CC(=C=C=O)[N+]1=CCC=C1[O-]	41.5 ± 0.8	60.8 ± 0.8  ([1,2] hydrogen shift)
C/C(C=C=O)=N/C=C\C=C=O	15.8 ± 0.8	68.8 ± 0.8
From CC[C@@H]1COC2=NC[C@H]21
C=NC1=CC(CC)CO1	-15.6 ± 0.6	25.6 ± 0.6  (ring opening)
C=CC(CC)COC#N	-8.8 ± 0.6	48.9 ± 0.6
C=NC(=O)[C@@H]1C[C@H]1CC	-17.2 ± 0.6	57.9 ± 0.6
C=C(CC)C1CNC1=O	-27.7 ± 0.6	63.4 ± 0.6
From N=C1CCNN1
NC1=NNCC1	-6.3 ± 0.4	50.9 ± 0.4  ([1,3] hydrogen shift)
N=CCC(=N)N	-17.5 ± 0.4	68.0 ± 2.0
N#CCCNN	3.5 ± 0.4	70.7 ± 0.4
NC1=CCNN1	8.0 ± 0.4	72.5 ± 0.4  ([1,3] hydrogen shift)
NC12CCN1N2	33.4 ± 0.4	96.8 ± 0.4
From C#CN1C[Si@@H]2C[C@H]12
C=C=NC[SiH]1C=C1	-21.9 ± 0.5	41.4 ± 0.5
From C/C=N/OC(=O)OC
CC#N.CO.O=C=O	-35.0 ± 0.6	49.0 ± 0.6
C=CNOC(=O)OC	11.2 ± 0.6	69.4 ± 0.6  ([1,3] hydrogen shift)